Calculated relative energies of isomers, kJ/mol (gas phase, no zero-point energy; best shapes found; ±3 kJ/mol)

CC[C@H](CNC)C(=S)[C@@H](F)[SiH3]  0
CC/C(CNC)=C(/S)C(F)[SiH3]  17
CC[C@]1([C@@H](S)[C@H](F)[SiH3])CN1C  56

CCC(C)(NCO)C(F)F  0
C[C@H](C(F)F)[C@@H](C)N(C)O  139
CCC(C)(C(F)F)N(C)O  142